Isomers by computed energy, kJ/mol (electronic energies, gas phase; best shapes found; machine-learned potential, ±3 kJ/mol)

isomer,energy
C[C@]1(F)CCC[C@]1(O)CO,0
C[C@]1(O)COCC[C@]1(C)F,6
COCCC(C)(F)C(C)=O,62
CC(=O)COCCC(C)F,70

isomer,energy
CC[C@]1(NC)C[SiH2]O[C@H]1C,0
CCC(C[SiH3])(NC)C(C)=O,133
CNC(C)(CC[SiH3])C(C)=O,134

isomer,energy
CCN1CCSN1,0
C=CN(CC)NS,66
C/C=[N+](/CC)N[S-],111
C=C[NH+](CC)N[S-],182

isomer,energy
CB1SCC[C@](C)(O)[C@H]1N,0
C[C@H]1C[C@](C)(O)[C@@H](N)B1S,37
CC(=O)C(N)[B-]1(C)[SH+]C1C,101
C[B-]12[SH+]C1CC(C)(O)C2N,110

isomer,energy
C=CC1=CC=C(C)C(=S)C1,0
C=C=C1CC=C(C)C(=S)C1,87
C=C1S[C@]23C[C@]12CC=C3C,134
C=C1[C@]23CC(=S)[C@@]1(C)[C@@H]2C3,304

isomer,energy
C=CC(=N)CC#CN,0
NC#CCC1=NCC1,41
NC#C/C=C1\CC1N,98
N=C=CC[C@]12C[C@H]1N2,128
NC#CC[C@]12C[C@H]1N2,173